[1,2] hydrogen shift, calculated barrier and reaction energy (electronic energies, gas phase; closed-shell steps only)

(barrier, reaction energy; kcal/mol)
- COC(C)/C(S)=C(\C)N → CO[C@@H](C)[C@@H]([S-])C(C)=[NH2+]: 38.3 ± 0.6, 14.5 ± 0.6
- C=C(C)C(N=O)OC → C=C(C)/C(=[NH+]\[O-])OC: 43.6 ± 0.6, -6.7 ± 0.6
- Cl[BH-]1C=[NH+]NOC1 → Cl[BH-]1CN=[NH+]OC1: 46.5 ± 0.5, 3.4 ± 0.5
- N#C/N=C1\CCOP1S → N#C/N=C1\CCO[PH]1=S: 50.3 ± 0.6, 0.1 ± 0.6
- C[C@@]1(Cl)C(=O)[C@@H]2CN21 → CC1(Cl)C([O-])=C2C[NH+]21: 58.4 ± 0.6, 40.9 ± 0.6
- COC1N=NCC1(C)C → COC1=[NH+][N-]CC1(C)C: 66.7 ± 0.7, 27.3 ± 0.6
- N#CC1C=NCN1 → N#CC1[C]NCN1: 75.6 ± 0.5, 32.4 ± 0.5
- CC#CC1=C(F)CC=N1 → CC#CC1=C(F)C[C]N1: 78.8 ± 0.6, 33.3 ± 0.6
- CO/C=C(\[O-])OC → [CH2-][OH+]/C([O-])=C/OC: 79.6 ± 0.4, 66.3 ± 0.3
- O/N=C1/C=NCC1F → O/N=C1/[C]NCC1F: 80.8 ± 0.6, 34.1 ± 0.6
- CC1=CON=C(O)C1 → CC1=[C-][OH+]N=C(O)C1: 83.2 ± 0.6, 71.7 ± 0.6
- C1=NC1c1ccncc1 → [C]1CC(C2C=N2)=CC=N1: 99.6 ± 0.7, 82.1 ± 2.1